Easiest calculated reactions found for COCOCC#N, by partner (gas phase, no zero-point energy; relative to separate molecules; machine-learned potential, ±0.8 kcal/mol)

1-methoxybutadiene: CO/C=C\CCN=C=COCOC, barrier 53.2 kcal/mol, ΔE 14.9 kcal/mol
nitrone: COCOCC1=NCN(C)O1, barrier 13.5 kcal/mol, ΔE -24.1 kcal/mol
formonitrile oxide: COCOCc1ncno1, barrier 16.7 kcal/mol, ΔE -50.6 kcal/mol
ethanol: CCOC(=N)COCOC, barrier 52.1 kcal/mol, ΔE -16.3 kcal/mol
hydrogen cyanide: COCOC=C=NC=N, barrier 49.1 kcal/mol, ΔE 24.8 kcal/mol
methylenetrimethylphosphorane: COCOC=C=NP(C)(C)(C)C, barrier 18.1 kcal/mol, ΔE 9.4 kcal/mol
1,3-butadiene: C=C=CCC(=N)COCOC, barrier 48.2 kcal/mol, ΔE 5.7 kcal/mol
methyl vinyl ether: COCOC=C=NC(C)OC, barrier 42.5 kcal/mol, ΔE 9.0 kcal/mol
silane: COCOC/C=N/[SiH3], barrier 51.7 kcal/mol, ΔE -19.3 kcal/mol